Loss of hydrogen bromide: 6 computed examples (gas phase, electronic energies; products apart; closed-shell steps only; ±0.6 kcal/mol)

(barrier, reaction energy; kcal/mol)
O=CC(CBr)C1CC1 → Br.C=C(C=O)C1CC1: 55.7, 15.6
O=C(O)N(O)NBr → Br.N=[N+]([O-])C(=O)O: 47.2, 2.2
CC#C[C@]1(Br)[C@@H](C)[C@@H]2O[C@@H]21 → Br.C=C=C=C1[C@@H](C)[C@@H]2O[C@H]12: 50.6, 29.5
O=CC(CBr)C1CCC1 → Br.C=C(C=O)C1CCC1: 55.8, 14.9
NCCC1(CBr)C=C1O → Br.C=C(C=C=O)CCN: 25.4, -20.9
CC(=S)C(C)(O)Br → Br.CC(=O)C(C)=S: 32.3, 12.8